Addition: 10 computed examples (electronic energies, gas phase; relative to separate molecules)

barrier, reaction energy in kcal/mol
C=N/C=C/C#N.N/C(=C/O)CO → N#C/C=C/NCC(N)(C=O)CO: 13.7 ± 0.8, -34.6 ± 0.8
CC(CO)CCl.O=C/C(Cl)=N/O → C[C@H](CCl)CO[C@@H](O)/C(Cl)=N/O: 34.2 ± 0.9, -14.2 ± 0.8
CP(C)CON.N=COC=O → CP(C)CONC(N)OC=O: 36.0 ± 0.8, -24.5 ± 0.8
C/C=C(\Cl)CS.O=NNCCO → C[C@H](O/N=N/CCO)[C@H](Cl)CS: 36.6 ± 0.8, -14.2 ± 0.8
Cc1n[nH]cc1Cl.O=c1[nH]c(P)cs1 → CC1=NNC[C@]1(Cl)[C@@H]1SC(=O)NC1=P: 38.8 ± 2.2, 1.3 ± 1.0
O=C1CC=C1Cl.OC/C(O)=C/Cl → OC/C(=C/Cl)OC1(O)CC=C1Cl: 39.5 ± 0.8, -4.7 ± 0.8
C/C=N/COO.FC1NC=C1Cl → C=CN(COO)[C@]1(Cl)CN[C@@H]1F: 39.7 ± 0.8, -26.6 ± 0.8
Brc1ccco1.CC1N=NCN1 → C[C@H]1NC=NN1[C@@H]1CC=C(Br)O1: 44.9 ± 0.9, -15.3 ± 0.8
CC#CSN.CSN(C)C=N → C=C=C(NCN(C)SC)SN: 45.2 ± 0.8, -3.0 ± 0.8
C=CC(C)F.OCC(S)CS → C[C@H](F)[C@H](C)SC[C@H](S)CO: 48.6 ± 0.8, -24.4 ± 0.8